Retro-[4+2] cycloaddition, calculated (gas phase, electronic energies; products apart; closed-shell steps only; ±0.6 kcal/mol)

(barrier, reaction energy; kcal/mol)
- C=C1C#CC(=O)OC1 → C=C=C=C=C=O.C=O: 35.7, 24.7
- CC1=CO[C@H](C)S[C@H]1[SiH2]O → C/C(C=O)=C/[SiH2]O.CC=S: 39.5, 26.4
- O=C1OCC2=NC12 → C=C1C=N1.O=C=O: 41.9, -17.3
- C1=CCCSC=1 → C#CC=S.C=C: 44.7, 26.9
- NC1CNN=C(C(F)F)N1N → C=CN.N=N/C(=N/N)C(F)F: 53.0, 45.1
- CC1N=C(F)CCN1C → C=C(F)/N=C/C.C=NC: 54.8, 41.3